[1,3] shift of a group, calculated barrier and reaction energy (gas phase, electronic energies; closed-shell steps only)

(barrier, reaction energy; kJ/mol)
NSN=C=C=NN1OS1 | N#C/C(=N/N1OS1)SN | 80 ± 3 | -183 ± 3
C[C@@]1(N=C=O)OC[C@@H]1F | CC1=NC(=O)OCC1F | 167 ± 3 | -57 ± 3
C[BH2-]/[NH+]=C/CSC | BNC(C)CSC | 182 ± 2 | -102 ± 2
C=NC(C)N(C)OC=N | C=NC(C)N(C)NC=O | 223 ± 9 | -96 ± 3
CC(C)(O)C#CN | CC(C)=C=C(N)O | 250 ± 2 | -25 ± 2
C[C@@]1(N=C=O)OC[C@@H]1F | CC1=NC(=O)C(F)CO1 | 282 ± 3 | -57 ± 3